Loss of acetone, calculated (electronic energies, gas phase; products apart, ions in contact; closed-shell steps only; ±0.7 kcal/mol)

(barrier, reaction energy; kcal/mol)
- C=C(C)O[C@](C)(OC)[C@@H](C)Br → CC(C)=O.CO/C(C)=C(\C)Br: 41.1, +5.4
- CC(C)(C)O[N+](=O)/C=C\F → C/[O+]=N\C=C/F.CC(C)=O: 73.2, -1.6
- C=C(C)OC(F)(CC)CP → C/C=C(/F)CP.CC(C)=O: 51.9, +9.2
- C=C(C)OC(F)(CC)CP → CC(C)=O.CC/C(F)=C/P: 49.0, +7.3
- C=C(C)OC(F)(CC)CP → C/C=C(\F)CP.CC(C)=O: 51.0, +7.3
- C=C(C)O[C@](C)(OC)[C@@H](C)Br → C=C(OC)C(C)Br.CC(C)=O: 38.7, +1.8